Calculated reactions, lowest barriers found (electronic energies, gas phase; reactants and products apart; closed-shell steps only; machine-learned potential)

C=CCCOCOC.c1ccoc1

| product | barrier (kJ/mol) | reaction energy (kJ/mol) | kind |
|---|---|---|---|
| COCOCC[C@H]1C[C@@H]2C=C[C@H]1O2 | 124 ± 2 | -57 ± 2 | [4+2] cycloaddition |

C=CCOCOC.c1ccoc1

| product | barrier (kJ/mol) | reaction energy (kJ/mol) | kind |
|---|---|---|---|
| COCOC[C@H]1C[C@@H]2C=C[C@H]1O2 | 114 ± 2 | -59 ± 2 | [4+2] cycloaddition |
| COCO/C=C\CC1CC=CO1 | 194 ± 2 | -38 ± 2 | addition |
| C=CC[C@H]1OC=C[C@H]1OCOC | 336 ± 9 | -41 ± 2 |  |
| COCOC[C@H](C)[C@@H]1[C]OC=C1 | 372 ± 2 | 144 ± 2 | addition |
| COCOCC(C)c1ccoc1 | 405 ± 2 | -105 ± 2 | addition |

COCOCOC.NN

| product | barrier (kJ/mol) | reaction energy (kJ/mol) | kind |
|---|---|---|---|
| COCNN.COCO | 290 ± 3 | -14 ± 3 |  |